Isomers by computed energy, kcal/mol (electronic energies, gas phase; best shapes found; machine-learned potential, ±0.8 kcal/mol)

| isomer | energy |
|---|---|
| CN(C[SiH3])CC=N | 0.0 |
| CN(/C=C/N)C[SiH3] | 2.1 |
| CN(/[C-]=C/[NH3+])C[SiH3] | 60.1 |

| isomer | energy |
|---|---|
| COC/C=C\N(C)CS(C)=O | 0.0 |
| [CH2-][S+](C)OC(/C=N/C)COC | 24.8 |
| COC/C=C\N(C)[CH-][S+](C)O | 29.1 |
| [CH2-][S+](C)OC(/C=N\C)COC | 29.5 |